Computed reactions and their energies (gas phase, no zero-point energy; reactants and products apart; machine-learned potential)

# CSC#CC(N)=C=C=N
1. CS/C=C1C(N)=C\1C#N; ΔE = -74 ± 3 kJ/mol
2. CSC#CC(=N)C=C=N; ΔE = -56 ± 3 kJ/mol  ([1,3] hydrogen shift)
3. CSC1=C=C(N)C1=C=N; ΔE = 119 ± 3 kJ/mol  (ring closure (ring of 4))
4. CSC#C/C(N)=C/C#N; ΔE = -165 ± 3 kJ/mol

* * *

# CCN1OCNCC1(C)O
1. CCNC(C)(O)CNC=O; ΔE = -198 ± 3 kJ/mol
2. C=NCC(C)(O)N(O)CC; ΔE = 46 ± 3 kJ/mol

* * *

# N#CN1CN2CC2S1
1. C=NCC=S=NC#N; ΔE = 51 ± 2 kJ/mol
2. CC1N=CN(C#N)S1; ΔE = -89 ± 2 kJ/mol
3. C=NC1C/S1=N\C#N; ΔE = 90 ± 2 kJ/mol
4. N#CN1CN=CCS1; ΔE = -70 ± 2 kJ/mol

* * *

# C=C1NC1OC.C=C=NC(C)C
1. C=C1C(OC)N1/C(C)=N\C(C)C; ΔE = -139 ± 4 kJ/mol  (addition)

* * *

# C/C=C/C(S)=C\CC
1. CC[C@H]1C(S)=C[C@H]1C; ΔE = 37 ± 2 kJ/mol  (ring closure (ring of 4))
2. CC/C=C1\SC1CC; ΔE = 22 ± 2 kJ/mol
3. CC/C=C(/S)C1CC1; ΔE = 44 ± 2 kJ/mol
4. C=C/C(S)=C\C(C)C; ΔE = 9 ± 2 kJ/mol  ([1,5] shift of a group)

* * *

# C=C1SSCC(=O)C1=N
1. C=C1SSCC2(O)N=C12; ΔE = 144 ± 3 kJ/mol
2. CC(=S)C(=N)C(=O)C=S; ΔE = 82 ± 3 kJ/mol
3. C=C(S)C(=N)C(=O)C=S; ΔE = 105 ± 3 kJ/mol
4. C=C1SSC=C(O)C1=N; ΔE = 9 ± 3 kJ/mol  ([1,3] hydrogen shift)
5. C=C1SSC=C([O-])C1=[NH2+]; ΔE = 72 ± 9 kJ/mol  ([1,4] hydrogen shift)

* * *

# CC1COCOC(Cl)=C1C#N
1. C[C@H]1COC[C@]1(C#N)C(=O)Cl; ΔE = -65 ± 3 kJ/mol  ([1,3] shift of a group)
2. C=O.C[C@H]1C[C@]1(C#N)C(=O)Cl; ΔE = 55 ± 3 kJ/mol  (loss of formaldehyde)
3. C=C(C)/C(C#N)=C(/Cl)OCO; ΔE = 39 ± 3 kJ/mol
4. C[C@H]1CO[C@@H]2O[C@H](Cl)[C@@]21C#N; ΔE = -15 ± 3 kJ/mol
5. C=CCOCOC(Cl)=C=C=N; ΔE = 242 ± 3 kJ/mol
6. N#C[C@]12C[C@H]1COCO[C@@H]2Cl; ΔE = 30 ± 3 kJ/mol
7. C[C@H]1CO[C@H]2O[C@@]2(Cl)C1=C=N; ΔE = 112 ± 3 kJ/mol
8. C/C=C/OCO/C(Cl)=C/C#N; ΔE = 92 ± 3 kJ/mol

* * *

# C/C=C(/N)N(C)CO
1. C=O.CC/C(N)=N/C; ΔE = 24 ± 2 kJ/mol  (loss of formaldehyde)
2. C/C=C(/N)NC.C=O; ΔE = 71 ± 2 kJ/mol  (loss of formaldehyde)
3. C/C=C(/[NH-])[NH+](C)CO; ΔE = 130 ± 2 kJ/mol  ([1,3] hydrogen shift)
4. CCC(=N)N(C)CO; ΔE = -60 ± 2 kJ/mol  ([1,3] hydrogen shift)
5. CC(C)/C(N)=N/CO; ΔE = -81 ± 2 kJ/mol  ([1,3] shift of a group)
6. C[C@H]1OCN(C)[C@H]1N; ΔE = -24 ± 2 kJ/mol